Computed barriers and reaction energies (electronic energies, gas phase; reactants and products apart; closed-shell steps only)

C=CC1([NH2:1])CO1.FC1C[C:2]([Cl:3])=N1>>C=C[C@]1([NH:1][C:2]2=N[C@H](F)C2)CO1.[ClH:3]
broken N1–H4, C2–Cl3; formed N1–C2, H4–Cl3
Ea = 23.0 ± 0.8 kcal/mol, energy change -10.3 ± 0.8 kcal/mol

F[CH:3]1C[C:4](Cl)=N1.NC1([CH:2]=[CH2:1])CO1>>N[C@@]1([CH2:2][CH2:1][C@:4]2(Cl)C[C:3](F)=N2)CO1
broken C3–H5; formed C1–C4, C2–H5
Ea = 40.0 ± 0.9 kcal/mol, energy change -29.7 ± 0.8 kcal/mol

FC1=CC[CH:3]([CH3:4])[N:2]1C#[CH:1]>>F/C(=C/C[CH:3]=[CH2:4])[N:2]=C=[CH2:1]
broken N2–C3, C4–H5; formed C1–H5
Ea = 44.5 ± 0.6 kcal/mol, energy change -1.6 ± 0.7 kcal/mol

C#[C:1][N:2]1C(F)=C[CH2:3]C1C>>C#[CH:1].CC1[N:2]=C(F)C=[CH:3]1
broken C1–N2, C3–H4; formed C1–H4
Ea = 65.2 ± 0.6 kcal/mol, energy change 3.5 ± 0.6 kcal/mol

CC1N(C#[CH:1])C(F)=C[CH2:2]1>>CC1[N+]([C-]=[CH2:1])=C(F)C=[CH:2]1
broken C2–H3; formed C1–H3
Ea = 65.4 ± 0.7 kcal/mol, energy change 22.6 ± 0.6 kcal/mol

C#C[N:1]1C(F)=[CH:2]C[CH:3]1[CH3:4]>>C#C/[N:1]=C(\F)[CH2:2]C[CH:3]=[CH2:4]
broken N1–C3, C4–H5; formed C2–H5
Ea = 71.3 ± 0.6 kcal/mol, energy change 2.3 ± 0.6 kcal/mol

NO/C(=N/C[CH:2]=[CH2:1])[CH3:3]>>NOC1=NC[CH:2]([CH3:1])[CH2:3]1
broken C3–H4; formed C1–H4, C2–C3
Ea = 65.2 ± 2.1 kcal/mol, energy change -20.0 ± 0.6 kcal/mol

C/[C:4](=N\[CH2:3][CH:2]=[CH2:1])ON>>C[CH:4](N=[CH2:3])ON.[CH:1]#[CH:2]
broken C1–H5, C2–C3; formed C4–H5
Ea = 79.5 ± 0.6 kcal/mol, energy change 49.4 ± 0.6 kcal/mol